Retro-[4+2] cycloaddition, calculated reaction energy and barrier (electronic energies, gas phase; products apart; closed-shell steps only)

(reaction energy, barrier; eV)
- C=C1O[C@@]2(C)C=N[C@@H]1CS2 → C=C=O.CC1=CN=CCS1: 0.98 ± 0.03, 2.23 ± 0.03
- N=C(Br)C1OC=NCS1 → C=NC=O.N=C(Br)C=S: 1.30 ± 0.03, 1.61 ± 0.03
- C=C1NC(F)=CCO1 → C=C=O.C=CC(=N)F: 0.49 ± 0.03, 1.19 ± 0.03
- C=C1O[C@@]2(C)C=N[C@@H]1CS2 → C=C1C=NC=C(C)O1.C=S: 1.61 ± 0.03, 1.85 ± 0.03
- CC1=C=CSC(C)(C)C1=O → CC#CC=S.CC(C)=C=O: 1.24 ± 0.03, 2.33 ± 0.03
- CC1=NOC(=N)CC1 → C=C(C)N=O.C=C=N: 2.75 ± 0.02, 3.53 ± 0.03
- CCC1=CCNCC1 → C=CC(=C)CC.C=N: 1.51 ± 0.02, 2.49 ± 0.03
- CC1=C=CSC(C)(C)C1=O → C#CC(C)=C=O.CC(C)=S: 1.15 ± 0.03, 1.98 ± 0.03
- C=NOC1(N)CON=C(C)C1 → C=C(C)N=O.C=NOC(=C)N: 2.11 ± 0.03, 3.23 ± 0.04
- C=C1OC(C)OC(C)=C1C → C=C=C(C)C(C)=O.CC=O: 1.35 ± 0.02, 2.50 ± 0.02